Computed reactions, easiest found (gas phase, electronic energies; products apart; closed-shell steps only)

CC[C@H](OC)[C@@H](N)CO

| product | barrier (kJ/mol) | reaction energy (kJ/mol) |
|---|---|---|
| CC/C=C(/N)CO.CO | 295 ± 3 | 56 ± 3 |
| CC[C-](OC)C([NH3+])CO | 297 ± 3 | 283 ± 3 |
| C=C(N)C(CC)OC.O | 304 ± 3 | 16 ± 3 |
| CCC(C=N)CO.CO | 326 ± 3 | 42 ± 3 |
| C=O.CCC(CN)OC | 399 ± 3 | 90 ± 3 |
| CO[C@H]1CCC[C@@H]1N.O | 412 ± 3 | -16 ± 3 |

* * *

CC1(C)CCC1S

| product | barrier (kJ/mol) | reaction energy (kJ/mol) |
|---|---|---|
| CC(C)CCC=S | 265 ± 2 | -5 ± 2 |
| CCC(C)(C)C=S | 280 ± 2 | -12 ± 2 |
| CC1(C)CCC1=S.[H][H] | 341 ± 2 | 128 ± 2 |

* * *

C/C=C(\SC)[C@H]1C=C[C@@H]1C

| product | barrier (kJ/mol) | reaction energy (kJ/mol) |
|---|---|---|
| C/C=C(/C=C/C=C/C)SC | 117 ± 3 | -66 ± 3 |
| C\C=C/C=C\C(=C\C)SC | 174 ± 3 | -50 ± 3 |
| C\C=C/C=C/C(=C/C)SC | 316 ± 3 | -62 ± 3 |
| C=C/C=C\C=C(/CC)SC | 338 ± 9 | -61 ± 3 |
| C.C/C=C(\SC)C1=CC=C1 | 407 ± 9 | 206 ± 3 |
| CSC1=C(C)[C@@H]2C[C@H]1[C@H]2C | 466 ± 3 | -15 ± 3 |